Computed reactions and their energies (electronic energies, gas phase; products apart; ±0.7 kcal/mol)

From CS/C=C/C(=O)OCCCl
* CSC1C=C(OCCCl)O1, ΔE = 42.6 kcal/mol  (ring closure (ring of 4))
* C=CCl.CS/C=C/C(=O)O, ΔE = 16.1 kcal/mol
* C=COC(=O)/C=C/SC.Cl, ΔE = 21.2 kcal/mol  (loss of hydrogen chloride)
* CSC=C=C(O)OCCCl, ΔE = 41.9 kcal/mol  ([1,3] hydrogen shift)
* CSC=C=C=O.OCCCl, ΔE = 47.7 kcal/mol

From O=C(/C=C/C1CC1)OCO
* C=O.O=C(O)/C=C/C1CC1, ΔE = 16.9 kcal/mol  (loss of formaldehyde)
* C=C/C=C\CC(=O)OCO, ΔE = -6.0 kcal/mol
* OCOC(O)=C=CC1CC1, ΔE = 47.1 kcal/mol  ([1,3] hydrogen shift)

From C#C/C=C\C(=O)OCCF
* FCCOC1=CC=C=CO1, ΔE = 36.1 kcal/mol  (ring closure (ring of 6))
* C#C/C=C\C(=O)O.C=CF, ΔE = 14.8 kcal/mol
* O=C=CC=C=COCCF, ΔE = 21.0 kcal/mol  ([1,5] shift of a group)
* FCCOC1=CC2C=C2O1, ΔE = 63.9 kcal/mol